Easiest reactions found, calculated (gas phase, electronic energies; products apart; ±0.6 kcal/mol)

reaction, barrier, reaction energy (kcal/mol)
CNSC(=N)OCO>>C=O.CNSC(N)=O,17.4,4.2
CNSC(=N)OCO>>C=N.NC(=S)OCO,59.3,6.7
CNSC(=N)OCO>>CN1COC(=N)S1.O,78.8,13.0
C[C@@]1(N)C[C@@H](F)O1>>C=C(C)N.O=CF,27.2,5.6
C[C@@]1(N)C[C@@H](F)O1>>C=CF.CC(N)=O,59.9,3.1